Easiest calculated reactions found for C[Si](C)(C)CS(=O)(=O)Cl, by partner (electronic energies, gas phase; reactants and products apart; ±0.8 kcal/mol)

| partner | products | barrier (kcal/mol) | reaction energy (kcal/mol) |
|---|---|---|---|
| dimethylborane | C[B-](C)(Cl)[O+]=[SH](=O)C[Si](C)(C)C | 21.9 | -30.1 |
| methylamine | C[NH2+]S(=O)([O-])=C[Si](C)(C)C.Cl | 29.8 | 21.9 |
| phosphaethene | CPOS(=O)(Cl)=C[Si](C)(C)C | 35.1 | 4.7 |
| hydrogen bromide | C=S(=O)(O)Cl.C[Si](C)(C)Br | 40.9 | 23.4 |
| hydrogen fluoride | C.C[Si](C)(F)CS(=O)(=O)Cl | 41.6 | -35.7 |
| diazomethane | C=NN(CS(=O)(=O)Cl)[Si](C)(C)C | 42.6 | -24.9 |
| methyl vinyl ether | COC(C)OS(=O)(Cl)=C[Si](C)(C)C | 43.3 | 17.2 |
| silane | C[Si](C)(C)C[SH](=O)(Cl)O[SiH3] | 43.8 | 16.2 |